Isomers, calculated energies in kJ/mol (gas phase, no zero-point energy; best shapes found; from a machine-learned potential, ±3 kJ/mol)

CCC1=NCC(O)=CC1 < CCC1C=CC(O)=CN1 < C=C/C(O)=C\C(=N)CC < CC[C@@]12CC=C(O)[C@@H]1N2 < CC[C@@]12CC[C@@]3(O)[C@H]1N23 < CCC1(CC=C=O)CN1 < C=C[C@@]1(O)[C@@H]2[C@H](CC)N21
0, 40, 60, 70, 110, 122, 214

C=N[C@H](C)C[C@@H](C)N/C=N/O < C[C@@H]1C[C@@H](C)N(C)[C@H](N=O)N1 < C/C=N/C(N=O)N(C)C(C)C < C[C@@H]1[CH-][C@@H](C)N(C)[C@H](N=O)[NH2+]1
0, 38, 99, 341

CC1(S)CC=CC1=O < CC1C=CC(O)=C1S < CC1=C(O)C=CC1S < CC1(S)C=CC=C1O ≈ C[C@@]12CC=C[C@]1(O)S2 < CC1(O)C=CC=C1S
0, 38, 52, 56, 56, 63

CCCC(=O)N(C)C=O < CCC1OCN(C)C1=O < CC/C=C(\O)N(C)C=O < CCC(C=O)O/C=N/C < CCC1=C(O)N(C)CO1 < CCC1=C([O-])[NH+](C)CO1
0, 44, 86, 136, 179, 229